Computed reactions and their energies (electronic energies, gas phase; reactants and products apart; closed-shell steps only; ±0.8 kcal/mol)

reaction, reaction energy (kcal/mol)
C=C(S)C(C)F.CNC(=O)CF>>C=C(S[C@@](O)(CF)NC)[C@H](C)F  9
C=C(S)C(C)F.CNC(=O)CF>>CN[C@@H](CF)OCC(=S)[C@H](C)F  16
C=C(S)C(C)F.CNC(=O)CF>>C/N=C(/CF)OC[C@@H](S)[C@@H](C)F  8
C=C(S)C(C)F.CNC(=O)CF>>C[C@@H](F)[C@@](C)(S)N(C)C(=O)CF  -9
C=C(S)C(C)F.CNC(=O)CF>>C/N=C(/CF)OC[C@@H](S)[C@H](C)F  7
C=C(S)C(C)F.CNC(=O)CF>>C[C@@H](F)[C@H](S)CN(C)C(=O)CF  -15
C=C(S)C(C)F.CNC(=O)CF>>CCC(=S)C(C)F.N=C(O)CF  4
C=CC(O)N(COC)C(=C)F>>C=CC=O.COC/N=C(/C)F  -2
C=CC(O)N(COC)C(=C)F>>COC/N=C(/F)CC/C=C/O  -12
C=CC(O)N(COC)C(=C)F>>C=CC=O.COC/N=C(\C)F  1
C=CC(O)N(COC)C(=C)F>>C=C(F)NCOC.C=CC=O  9
C=CC(O)N(COC)C(=C)F>>C=C=CO.COC/N=C(\C)F  26
C=CC(O)N(COC)C(=C)F>>C=C(F)N(COC)[C@@H]1O[C@H]1C  8
C=CC(O)N(COC)C(=C)F>>C=C(F)N1[C@@H](O)CC[C@H]1OC  -25
C=C1OCC2COC1=N2>>C=C=C1N=CCO1.C=O  0
C=C1OCC2COC1=N2>>C=C1OCC2CN2C1=O  -37
C=C1OCC2COC1=N2>>C=C1OC=CCOC1=N  -35
C=C1OCC2COC1=N2>>[C]1CN2[C]OCC2CO1  26
C/C(=C/O)N(C)CBr>>C=N/C(C)=C\O.CBr  14
C/C(=C/O)N(C)CBr>>C=C(C=O)N(C)CBr.[H][H]  26